Calculated relative energies of isomers, kJ/mol (electronic energies, gas phase; best shapes found; ±1.8 kJ/mol)

N=C1CCCS1 < C=CC(=N)SC < CCC1SC1=N < CSCC=C=N < C=C=C(N)SC < CSC1=CCN1
0, 83, 101, 138, 174, 177